Loss of butadiene, calculated barrier and reaction energy (gas phase, no zero-point energy; products apart; closed-shell steps only; ±0.8 kcal/mol)

barrier, reaction energy in kcal/mol
- C=CCCOP(=O)(OC)OC → C=CC=C.COP(=O)(O)OC: 48, +11
- C=CCCSC(=O)CCC=C → C=CC=C.C=CCCC(=O)S: 73, +22
- C=CCCSC(=O)CCC=C → C=CC=C.C=CCCSC=O: 80, +27
- C=CCCC(=O)SCC#N → C=CC=C.N#CCSC=O: 79, +28
- C=CCCSC(=O)CCC=C → C=CC=C.C=CCCC(O)=S: 52, +24
- C=CCCSC(C)=O → C=CC=C.CC(O)=S: 53, +24